Calculated reactions (gas phase, electronic energies; machine-learned potential, ±3 kJ/mol)

reactant: CC[C@H]([C@H](C)C[NH2:3])[C:2](C)=[CH2:1]
product: CC[C@@H]1[C@H](C)C[NH:3][C:2]1(C)[CH3:1]
bonds: broken N3–H4; formed C1–H4, C2–N3
barrier: 223 kJ/mol
reaction energy: -58 kJ/mol